Computed reactant, transition state and product (gas phase, no zero-point energy; ±2 kJ/mol)

C[C@@H]1C[C@H](C)N(O)C1 → C[C@H]1C=N[C@@H](C)C1.O (loss of water)

Reactant (Å):
C 2.31 -0.66 0.52
C 0.86 -1.06 0.28
C 0.26 -0.39 -0.97
C -1.12 0.07 -0.52
C -1.76 1.15 -1.36
N -0.95 0.46 0.90
O -0.10 1.64 0.89
C -0.09 -0.62 1.41
H 2.38 0.42 0.66
H 2.94 -0.95 -0.32
H 2.71 -1.15 1.42
H 0.81 -2.15 0.17
H 0.21 -1.06 -1.83
H 0.86 0.48 -1.25
H -1.79 -0.80 -0.48
H -1.12 2.03 -1.40
H -2.73 1.44 -0.96
H -1.91 0.79 -2.38
H -0.65 2.27 1.36
H -0.76 -1.43 1.71
H 0.43 -0.26 2.30

Transition state (Å), 226 kJ/mol above it:
C 2.28 -1.07 0.47
C 0.78 -1.12 0.24
C 0.28 -0.32 -0.96
C -1.17 -0.03 -0.58
C -1.85 1.12 -1.27
N -1.21 0.06 0.88
O -0.18 1.87 1.13
C -0.04 -0.49 1.36
H 2.61 -0.03 0.56
H 2.82 -1.53 -0.35
H 2.56 -1.59 1.39
H 0.47 -2.17 0.13
H 0.37 -0.86 -1.90
H 0.82 0.62 -1.03
H -1.76 -0.95 -0.75
H -1.27 2.03 -1.09
H -2.86 1.26 -0.89
H -1.90 0.94 -2.35
H -0.26 2.84 1.20
H -0.14 -0.97 2.33
H 0.43 0.61 1.59

Product (Å), at -144 kJ/mol:
C 2.40 -1.38 0.13
C 0.89 -1.32 0.03
C 0.34 -0.62 -1.22
C -0.91 0.11 -0.73
C -1.17 1.45 -1.40
N -0.71 0.28 0.73
O -1.56 2.14 2.79
C 0.24 -0.48 1.10
H 2.82 -0.37 0.11
H 2.82 -1.94 -0.70
H 2.72 -1.86 1.06
H 0.48 -2.33 0.11
H 0.14 -1.30 -2.05
H 1.08 0.12 -1.57
H -1.80 -0.52 -0.84
H -0.32 2.11 -1.24
H -2.05 1.92 -0.98
H -1.31 1.31 -2.47
H -2.45 1.92 3.08
H 0.53 -0.52 2.15
H -1.38 1.53 2.05

Changing bonds at start, saddle and product (Å; atoms numbered as listed): N6–O7 1.46, 2.10, 2.90; C8–H21 1.09, 1.22, 2.75; O7–H21 2.42, 1.47, 0.97